Computed reactions, easiest found (gas phase, electronic energies; relative to separate molecules; ±0.7 kcal/mol)

**N=C=C(Br)CN.S=C1C=CO1**

| product | barrier (kcal/mol) | reaction energy (kcal/mol) | kind |
|---|---|---|---|
| N#C[C@@](Br)(CN)[C@@H]1CC(=S)O1 | 10 | -68 | addition |
| N#C[C@@](Br)(CN)[C@H]1COC1=S | 17 | -66 | addition |

* * *

**CC(S)C1=C(Cl)NC1**

| product | barrier (kcal/mol) | reaction energy (kcal/mol) | kind |
|---|---|---|---|
| C=C(C(=N)Cl)C(C)S | 30 | -21 | ring opening |
| C[C@@H](S)[C@H]1[CH-][NH+]=C1Cl | 59 | +34 | [1,2] hydrogen shift |
| C[C@@H]1S[C@]12CN[C@@H]2Cl | 63 | -8 |  |
| C[C@@H](S)[C@]12CN1[C@H]2Cl | 75 | +13 |  |

* * *

**C[C@@H]1[C@](C)(C#N)[C@]12CC2=N**

| product | barrier (kcal/mol) | reaction energy (kcal/mol) | kind |
|---|---|---|---|
| C=CC1(C(C)=C=N)CC1=N | 51 | +17 |  |
| CC(=C=N)C(C)C1=CC1=N | 54 | +25 |  |
| CC1[C@](C)(C#N)[C@@]1(C)C#N | 73 | -43 |  |